Calculated barriers (electronic energies, gas phase; closed-shell steps only; from a machine-learned potential, ±0.7 kcal/mol)

C[C@H](F)C[C@](C)([SH:1])/[CH:2]=[CH:3]/S → C[C@H](F)C[C@]1(C)[S:1][C@@H:2]1[CH2:3]S (rearrangement): broken S1–H4; formed S1–C2, C3–H4; activation energy 57.9 kcal/mol

C[C@H](F)C[C@](C)(S)/[CH:1]=C/[SH:2] → C[C@H](F)C[C@](C)(S)[CH2:1]C=[S:2] ([1,3] hydrogen shift): broken S2–H3; formed C1–H3; activation energy 60.1 kcal/mol

C[C@@](S)(/C=C/S)[CH2:3][C@H:1](C)[F:2] → CC(S)(/C=C/S)/[CH:3]=[CH:1]/C.[FH:2] (loss of hydrogen fluoride): broken C1–F2, C3–H4; formed F2–H4; activation energy 61.9 kcal/mol

C[C@@](S)(/C=C/S)C[C@H:2]([CH3:1])[F:3] → CC(S)(/C=C/S)C[CH:2]=[CH2:1].[FH:3] (loss of hydrogen fluoride): broken C1–H4, C2–F3; formed F3–H4; activation energy 62.8 kcal/mol

C[C@H:1](F)[CH2:2][C@:3](C)(S)/C=[CH:4]/S → C/[C:3](S)=C\[CH2:4]S.C[C:1](F)=[CH2:2] (fragmentation): broken C1–H5, C2–C3; formed C4–H5; activation energy 63.0 kcal/mol


CCC1=[C:1](C#[N:2])[CH:3]([OH:4])CC1 → CCC(CC[CH:3]=[O:4])=[C:1]=C=[NH:2] (rearrangement): broken C1–C3, O4–H5; formed N2–H5; activation energy 59.9 kcal/mol

CCC1=C(C#N)[CH:1]([OH:2])C[CH2:3]1 → CCC1=[CH:3]C[CH:1]=C1C#N.[OH2:2] (loss of water): broken C1–O2, C3–H4; formed O2–H4; activation energy 63.5 kcal/mol

C[CH2:1]C1=C(C#N)[CH:2]([OH:3])CC1 → C/[CH:1]=C1/CC[CH:2]=C1C#N.[OH2:3] (loss of water): broken C1–H4, C2–O3; formed O3–H4; activation energy 78.5 kcal/mol

CCC1=[C:1](C#N)[CH:2]([OH:3])CC1 → CC/C(CC[CH:2]=[O:3])=[CH:1]\C#N (rearrangement): broken C1–C2, O3–H4; formed C1–H4; activation energy 86.2 kcal/mol

CCC1=C(C#N)[CH:1]([OH:2])[CH2:3]C1 → CCC(C[CH3:3])=C(C#N)[CH:1]=[O:2] (rearrangement): broken C1–C3, O2–H4; formed C3–H4; activation energy 89.3 kcal/mol


C[C@@]12C[CH2:1][C@@:2](F)(C1)[O:3]C2 → CC1(C[OH:3])C[CH:1]=[C:2](F)C1 (rearrangement): broken C1–H4, C2–O3; formed O3–H4; activation energy 71.5 kcal/mol

C[C@@]12CC[C@@:1](F)([CH2:2]1)[O:3]C2 → CC1(C[OH:3])CC[C:1](F)=[CH:2]1 (rearrangement): broken C1–O3, C2–H4; formed O3–H4; activation energy 82.7 kcal/mol

F[C@]12C[C@:2]([CH3:1])(CO1)[CH2:3]C2 → FC1(C[CH3:3])C[C:2](=[CH2:1])CO1 (rearrangement): broken C1–H4, C2–C3; formed C3–H4; activation energy 106.4 kcal/mol


CC12CCC1=C[BH:1]N2[OH:2] → CC12CCC1=C[BH-:1]1N2[OH+:2]1 (ring closure (ring of 3)): formed B1–O2; activation energy 28.3 kcal/mol

CC12CCC1=C[BH:1][N:2]2[OH:3] → CC12CCC1=C[BH-:1]1[NH+:2]2[O:3]1 (rearrangement): broken O3–H4; formed B1–O3, N2–H4; activation energy 57.7 kcal/mol